Computed reactions, easiest found (electronic energies, gas phase; relative to separate molecules; products apart, ions in contact; closed-shell steps only)

C[C@@H]1CN(CO)C[C@@H]1S

| product | reaction energy (kJ/mol) | barrier (kJ/mol) | kind |
|---|---|---|---|
| C=O.C[C@@H]1CNC[C@@H]1S | 85 ± 3 | 173 ± 3 | loss of formaldehyde |
| CC(C=S)CN(C)CO | 64 ± 3 | 343 ± 3 |  |
| CC(C)C(S)C/N=C/O | -21 ± 3 | 352 ± 9 |  |
| CC(C)C(S)C/N=C\O | -6 ± 3 | 362 ± 9 |  |

C=C/C=C(\C)O[SiH3]

| product | reaction energy (kJ/mol) | barrier (kJ/mol) | kind |
|---|---|---|---|
| C=C(/C=C\C)O[SiH3] | 16 ± 2 | 174 ± 2 | [1,5] hydrogen shift |
| CC1(O[SiH3])C=CC1 | 54 ± 2 | 192 ± 2 | ring closure (ring of 4) |
| C/C=C\C1(C)O[SiH2]1 | 74 ± 2 | 245 ± 2 |  |
| C/C=C/C1(C)O[SiH2]1 | 64 ± 2 | 304 ± 2 |  |
| [SiH3]OC1C=CCC1 | -36 ± 2 | 327 ± 2 |  |
| C=CC#CC.O[SiH3] | 124 ± 2 | 347 ± 2 |  |
| C=C=CC=C.O[SiH3] | 132 ± 2 | 349 ± 2 |  |

CC[C@@]1(Br)CCN[C@H]1F

| product | reaction energy (kJ/mol) | barrier (kJ/mol) | kind |
|---|---|---|---|
| CCC1(Br)C=NCC1.F | 46 ± 3 | 164 ± 3 | loss of hydrogen fluoride |
| Br.CCC1=CCNC1F | 84 ± 3 | 202 ± 3 | loss of hydrogen bromide |
| Br.CCC1=C(F)NCC1 | 106 ± 3 | 240 ± 3 | loss of hydrogen bromide |
| CCC(Br)CC/N=C\F | 52 ± 3 | 445 ± 3 |  |
| C=N[C@@H](F)[C@@](C)(Br)CC | 68 ± 3 | 474 ± 3 |  |

CN=C=NS.O=C(F)C1=CON1

| product | reaction energy (kJ/mol) | barrier (kJ/mol) | kind |
|---|---|---|---|
| CN=C=NSC(=O)C1=CON1.F | -26 ± 4 | 156 ± 4 |  |
| CN=C=NSC(O)(F)C1=CON1 | -12 ± 4 | 177 ± 4 | addition |
| C/N=C(\N=S)OC(F)C1=CON1 | 84 ± 9 | 237 ± 9 | addition |

C=NC(CC1=CS1)NC

| product | reaction energy (kJ/mol) | barrier (kJ/mol) | kind |
|---|---|---|---|
| C=C1SC1C/N=C/NC | -155 ± 3 | 80 ± 3 | [3,3] sigmatropic shift |
| CNC1C[C-]2C3CN1[S+]23 | 55 ± 3 | 122 ± 3 |  |
| C=NC(CC=C=S)NC | -119 ± 3 | 138 ± 9 |  |
| C=NC(C=C=CS)NC | -55 ± 3 | 181 ± 3 |  |
| C/N=C/CC1=CS1.C=N | 69 ± 3 | 212 ± 3 |  |

C=C1CN1.NC1CCOC1

| product | reaction energy (kJ/mol) | barrier (kJ/mol) | kind |
|---|---|---|---|
| C=C(CN)[C@@H]1COC[C@H]1N | -187 ± 3 | 328 ± 3 |  |

O=CC/C([O-])=C\F

| product | reaction energy (kJ/mol) | barrier (kJ/mol) | kind |
|---|---|---|---|
| O=C1C[C@@H]([O-])[C@@H]1F | 57 ± 2 | 102 ± 2 | ring closure (ring of 4) |
| [O-]C(/C=C/O)=C/F | 47 ± 2 | 292 ± 2 | [1,3] hydrogen shift |

C=CC/[O+]=C(\O)CCCO

| product | reaction energy (kJ/mol) | barrier (kJ/mol) | kind |
|---|---|---|---|
| C=CC/[O+]=C(\O)CC=C.O | 44 ± 2 | 207 ± 2 | loss of water |

C/N=C(\C(C)=O)C(C)Br

| product | reaction energy (kJ/mol) | barrier (kJ/mol) | kind |
|---|---|---|---|
| C=N/C(=C(/C)O)C(C)Br | 17 ± 3 | 154 ± 3 | [1,5] hydrogen shift |
| Br.C=C/C(=N/C)C(C)=O | 85 ± 3 | 218 ± 3 | loss of hydrogen bromide |
| Br.C=N/C(=C\C)C(C)=O | 70 ± 3 | 229 ± 3 | loss of hydrogen bromide |
| C=C(O)/C(=N\C)C(C)Br | 40 ± 3 | 288 ± 3 | [1,3] hydrogen shift |
| C/N=C(/CCBr)C(C)=O | 5 ± 3 | 293 ± 3 |  |

CC(C)C(=O)C(=O)O

| product | reaction energy (kJ/mol) | barrier (kJ/mol) | kind |
|---|---|---|---|
| CC(C)C1(O)OC1=O | 122 ± 1 | 151 ± 1 |  |
| CC(C)=C(O)C(=O)O | 19 ± 1 | 324 ± 1 | [1,3] hydrogen shift |

CO[C@@H]1S[C@H](C)[C@H]1C

| product | reaction energy (kJ/mol) | barrier (kJ/mol) | kind |
|---|---|---|---|
| C/C=C/OC.CC=S | 117 ± 2 | 214 ± 2 | retro-[2+2] cycloaddition |
| C=C[C@@H](C)[C@@H](S)OC | 36 ± 2 | 239 ± 9 |  |
| C/C=C/C.COC=S | 68 ± 2 | 257 ± 9 | retro-[2+2] cycloaddition |

C=C1C[C@@]1(C#CC)[C@H]1C[C@H]1C

| product | reaction energy (kJ/mol) | barrier (kJ/mol) | kind |
|---|---|---|---|
| C#CCC(=C=CC)[C@H]1C[C@H]1C | -14 ± 2 | 202 ± 2 |  |
| C=C=C1[C@]2(C)C[C@]12[C@H]1C[C@H]1C | 50 ± 2 | 235 ± 2 |  |
| C=C1CC1(C#CC)/C(C)=C\C | -31 ± 2 | 304 ± 9 |  |
| C=C1CC1=C=CC.CC1C=C1 | 255 ± 2 | 337 ± 2 |  |
| C#C[C@](C)(C#CC)[C@H]1C[C@H]1C | 1 ± 2 | 358 ± 9 |  |